Partners for CC(=O)C1=CCC1: lowest computed barriers found (electronic energies, gas phase; relative to separate molecules; machine-learned potential)

| partner | products | barrier (kcal/mol) | reaction energy (kcal/mol) |
|---|---|---|---|
| phosphaethene | CPC1CC=C1C(C)=O | 14.3 ± 0.6 | -30.5 ± 0.6 |
| cyclopentadiene | CC(=O)[C@@]12CC[C@@H]1[C@H]1C=C[C@@H]2C1 | 14.8 ± 0.5 | -31.6 ± 0.5 |
| imidazole | CC(=O)[C@@]12CC[C@@H]1[C@@H]1N=C[C@H]2N1 | 17.4 ± 0.8 | -6.4 ± 0.9 |
| 2-methoxybutadiene | COC1=CC[C@@]2(C(C)=O)CC[C@H]2C1 | 18.2 ± 0.5 | -45.2 ± 0.5 |
| methylenetrimethylphosphorane | CC(=O)C12CCC1P(C)(C)(C)C2 | 24.8 ± 0.8 | -12.2 ± 0.8 |
| vinyl alcohol | CC(=O)C1(CC=O)CCC1 | 26.9 ± 0.4 | -34.4 ± 0.4 |
| formic acid | CC(=O)[C@@H]1CC[C@H]1OC=O | 31.2 ± 0.4 | -19.8 ± 0.4 |
| methylamine | CN[C@@H]1CC[C@H]1C(C)=O | 36.3 ± 0.6 | -22.9 ± 0.6 |
| furan | CC(=O)[C@@]1([C@H]2C=COC2)C=CC1 | 42.2 ± 0.5 | -3.9 ± 0.5 |
| ammonia | CC(=O)[C@@H]1CC[C@H]1N | 43.1 ± 0.6 | -18.3 ± 0.6 |